Reactions found by calculation (electronic energies, gas phase; products apart; machine-learned potential, ±3 kJ/mol)

reactant: OC1=COC(=S)[C:1]1([OH:2])[F:3]
product: OC1=COC(=S)[C:1]1=[O:2].[FH:3]
bonds: broken C1–F3, O2–H4; formed F3–H4
reaction energy: 18 kJ/mol
barrier: 166 kJ/mol

reactant: OC1=C[O:1][C:2](=S)C1(F)[OH:3]
product: O/C(=C/[OH:1])C1(F)[C:2](=S)[O:3]1
bonds: broken O1–C2, O3–H4; formed O1–H4, C2–O3
reaction energy: 126 kJ/mol
barrier: 284 kJ/mol

reactant: O[C:1]1=[CH:2]OC(=S)C1(F)[OH:3]
product: O[C@:1]12[C@](F)(C(=S)O[CH2:2]1)[O:3]2
bonds: broken O3–H4; formed C1–O3, C2–H4
reaction energy: 54 kJ/mol
barrier: 294 kJ/mol

reactant: OC1(F)C(=S)O[CH:2]=C1[OH:1]
product: OC1(F)C(=S)O[CH2:2]C1=[O:1]
bonds: broken O1–H3; formed C2–H3
reaction energy: -30 kJ/mol
barrier: 302 kJ/mol

reactant: OC1(F)C([OH:1])=[CH:2]O[C:3]1=[S:4]
product: O[C@]1(F)C(=[O:1])[C@H:2]2O[C@@:3]12[SH:4]
bonds: broken O1–H5; formed C2–C3, S4–H5
reaction energy: 133 kJ/mol
barrier: 318 kJ/mol